Calculated barriers (gas phase, no zero-point energy; closed-shell steps only; ±0.5 kcal/mol)

**O[C@@H]1NP2C[C@@]12Br**

| product | barrier (kcal/mol) |
|---|---|
| C=C1C(O)NP1Br | 29.4 |
| NP1CC1(Br)C=O | 39.9 |
| BrC12CP13=NC23.O | 58.8 |

---

**CCSCF**

| product | barrier (kcal/mol) |
|---|---|
| [CH2-][S+](F)CC | 59.2 |
| C=C.FCS | 77.2 |